Calculated reactions, lowest barriers found (gas phase, electronic energies; relative to separate molecules; products apart, ions in contact; closed-shell steps only; from a machine-learned potential)

Start: FC1(P)C=CC1.N#CC1(O)NO1

| product | reaction energy (eV) | barrier (eV) | kind |
|---|---|---|---|
| N=C([C@H]1C=C[C@]1(F)P)[C@@]1(O)NO1 | -0.83 ± 0.04 | 1.35 ± 0.04 | addition |
| O[C@]1(/C=N/[C@H]2C=C[C@]2(F)P)NO1 | -0.45 ± 0.04 | 1.78 ± 0.04 | addition |
| N#C[C@]1(O[C@@H]2C[C@@](F)(P)C2)NO1 | -0.93 ± 0.04 | 2.05 ± 0.04 | addition |

---

Start: CNC1(C)OCP1

| product | reaction energy (eV) | barrier (eV) | kind |
|---|---|---|---|
| C=P.CNC(C)=O | -0.40 ± 0.02 | 1.28 ± 0.02 | retro-[2+2] cycloaddition |
| C=O.CNC(C)=P | 0.38 ± 0.02 | 1.35 ± 0.02 | retro-[2+2] cycloaddition |

---

Start: CSCC1(C)CC1

| product | reaction energy (eV) | barrier (eV) | kind |
|---|---|---|---|
| C=CC(C)CSC | -0.19 ± 0.02 | 3.01 ± 0.09 |  |
| CC/C(C)=C/SC | -0.37 ± 0.02 | 3.34 ± 0.09 |  |

---

Start: C=NC1=C2NC2CC1

| product | reaction energy (eV) | barrier (eV) | kind |
|---|---|---|---|
| C=[N+]=C1CCC=C1[NH-] | -0.91 ± 0.09 | 0.53 ± 0.02 | ring opening |
| C1CC2[C-]3C1=NC[NH+]32 | 0.66 ± 0.02 | 1.47 ± 0.03 | ring closure (ring of 5) |
| C=NC1=C2[NH2+]C2C[CH-]1 | 0.21 ± 0.02 | 1.86 ± 0.03 | hydrogen shift |
| C=NC1=CN=CCC1 | -2.51 ± 0.02 | 2.11 ± 0.02 |  |

---

Start: C[C@H]1[C@H](O)[C@@H](C)O[C@H]1O

| product | reaction energy (eV) | barrier (eV) | kind |
|---|---|---|---|
| C[C@@H](O)[C@@H](O)[C@H](C)C=O | 0.33 ± 0.02 | 1.83 ± 0.02 |  |
| CC[C@H](O)O[C@H](C)C=O | 0.43 ± 0.02 | 3.84 ± 0.02 |  |
| CCO[C@@H](O)[C@@H](C)C=O | 0.39 ± 0.02 | 3.84 ± 0.02 |  |

---

Start: C=CCC(=S)S.N=C(CO)CO

| product | reaction energy (eV) | barrier (eV) | kind |
|---|---|---|---|
| C=CCC(=S)[S-].[NH2+]=C(CO)CO | 0.07 ± 0.04 | 0.33 ± 0.04 | hydrogen transfer between molecules |
| C=CCC(S)SN/C(=C\O)CO | -0.08 ± 0.04 | 1.45 ± 0.04 | addition |
| C=CCC(S)(S)OCC(=N)CO | -0.27 ± 0.04 | 1.48 ± 0.04 | addition |

---

Start: C[C@@]1(C=O)N=C=C[C@]1(C)O

| product | reaction energy (eV) | barrier (eV) | kind |
|---|---|---|---|
| C/C(O)=C/C#[N+]/C(C)=C/[O-] | -1.79 ± 0.09 | 0.61 ± 0.09 | ring opening |
| C[C@@]1(C=O)[C@H](C#N)[C@]1(C)O | -2.74 ± 0.09 | 0.68 ± 0.09 | [1,3] shift of a group |

---

Start: C/C=C(/Cl)CN.CC(F)C=O

| product | reaction energy (eV) | barrier (eV) | kind |
|---|---|---|---|
| C=C[C@](Cl)(CN)[C@H](O)[C@H](C)F | -0.60 ± 0.03 | 1.42 ± 0.03 | addition |
| C=C[C@](Cl)(CN)[C@H](O)[C@@H](C)F | -0.50 ± 0.03 | 1.56 ± 0.03 | addition |
| CCC(Cl)(CN)O/C=C(\C)F | -0.47 ± 0.03 | 1.69 ± 0.03 | addition |